Lowest calculated barriers found (gas phase, electronic energies; relative to separate molecules; products apart, ions in contact; closed-shell steps only)

reaction, barrier, reaction energy (kJ/mol)
C=C1NN(ON)C2=CC12>>C=C1[NH+]=NC2=CC12.N[O-]  48 ± 9  23 ± 9
C=CNC1CC1.NN/C=N/CO>>NNC(CCNC1CC1)/N=C/O  150 ± 4  -87 ± 4
C=NC1(C)OCOC1=S>>C=NC1(C)SC1=O.C=O  172 ± 3  111 ± 3
C=NC1(C)OCOC1=S>>C/N=C(/C)C(=S)OC=O  192 ± 3  -9 ± 3
C=NC1(C)OCOC1=S>>CC12OCOC1=NCS2  245 ± 3  -26 ± 3
C=NC1(C)OCOC1=S>>C=NC(C)(C=S)OC=O  310 ± 3  7 ± 3
C/C=C(/F)CS.C=C=NB=O>>C/C=C(/F)CS/C(C)=N\B=O  141 ± 3  -155 ± 3
CC(C)CC#CCO>>C=C=CCO.C=CC  262 ± 1  109 ± 1
CC(C)CC#CCO>>C=C=C=CC(C)C.O  309 ± 1  76 ± 2
CC(C)CC#CCO>>CC(C)C/C=C1\CO1  328 ± 1  30 ± 1
CC(C)CC#CCO>>C#CCC(C)C.C=O  369 ± 2  83 ± 1
CC(C)=C1C=CC1>>C=CC=C=C(C)C  171 ± 1  10 ± 1
CC(C)=C1C=CC1>>C=C(C)C1=CCC1  324 ± 1  -10 ± 1
CC(C)=C1C=CC1>>CC(C)C1=CC=C1  358 ± 1  155 ± 1
SC1CCC2=CNCB21>>S=CCCC1=CNCB1  178 ± 3  50 ± 3
SC1CCC2=CNCB21>>C1=CB2CNC=C2C1.S  249 ± 3  67 ± 3
SC1CCC2=CNCB21>>C1=C2CCCSB2CN1  283 ± 3  -134 ± 3
SC1CCC2=CNCB21>>S[C@H]1CC[C@H]2CN=CB21  303 ± 3  29 ± 3
N#CC1=C(S)C1.N#C[C@H]1O[C@@H]1O>>N#C[C@]1(C(=N)[C@H]2O[C@@H]2O)CC1=S  99 ± 4  -110 ± 4
N#CC1=C(S)C1.N#C[C@H]1O[C@@H]1O>>O[C@H]1O[C@@H]1C1=N[C@]2(S)CC2=C=N1  145 ± 4  68 ± 4
N#CC1=C(S)C1.N#C[C@H]1O[C@@H]1O>>N#C[C@]1(/N=C/[C@H]2O[C@@H]2O)CC1=S  152 ± 4  -71 ± 4
CC(N)(S)OC#N>>CC(=N)S.N=C=O  29 ± 2  -45 ± 2
CC(N)(S)OC#N>>CC(N)=S.N=C=O  31 ± 2  -88 ± 2
CC(N)(S)OC#N>>CC(N)=S.N#CO  71 ± 2  16 ± 2
CC1(CO)BC1.CP1COC1=S>>C/C(=C/[BH2-]/[S+]=C1\OCP1C)CO  140 ± 4  -106 ± 4
C=CC(CO)/C(C)=C(/C)OC>>CO[C@]1(C)C[C@@H]2[C@@H](CO)[C@@]21C  275 ± 9  29 ± 2
C=CC(CO)/C(C)=C(/C)OC>>CO/C(C)=C(/C)[C@H]1CO[C@@H]1C  287 ± 2  21 ± 2
C=CC(CO)/C(C)=C(/C)OC>>CO/C(C)=C(/C)C1(CO)CC1  310 ± 9  21 ± 2
C=CC(CO)/C(C)=C(/C)OC>>C=C.CO/C(C)=C(C)\C=C\O  334 ± 9  74 ± 2
C=CC(CO)/C(C)=C(/C)OC>>C=CC/C(C)=C(/C)OC.C=O  383 ± 2  80 ± 2
CSC(Cl)/C(Cl)=C/F>>C=S.FC/C(Cl)=C\Cl  200 ± 2  109 ± 2
CSC(Cl)/C(Cl)=C/F>>C=S.FC/C(Cl)=C/Cl  202 ± 2  105 ± 2
CSC(Cl)/C(Cl)=C/F>>CS/C(Cl)=C(/Cl)CF  295 ± 2  -7 ± 2
CSC(Cl)/C(Cl)=C/F>>CSC(Cl)=C=CF.Cl  349 ± 2  122 ± 2
CSC(Cl)/C(Cl)=C/F>>C[C@]1(Cl)[C@H](F)S[C@H]1Cl  356 ± 9  -44 ± 2
CSC(Cl)/C(Cl)=C/F>>CSC(Cl)/C=C(/F)Cl  494 ± 3  -8 ± 2